Lowest calculated barriers found (gas phase, electronic energies; reactants and products apart; closed-shell steps only; machine-learned potential)

Reactions of OCCc1ccccc1

| product | barrier (kJ/mol) | reaction energy (kJ/mol) | kind |
|---|---|---|---|
| C=C1C=CC=CC1.C=O | 262 ± 2 | 216 ± 2 | loss of formaldehyde |
| C=Cc1ccccc1.O | 290 ± 2 | 46 ± 2 | loss of water |
| C1=CCC2(C=C1)CCO2 | 350 ± 2 | 178 ± 2 |  |
| C1=CCC2OCCC2=C1 | 362 ± 2 | 107 ± 2 |  |
| OC[C@@H]1[C@H]2C=CC=C[C@H]21 | 367 ± 9 | 155 ± 2 |  |
| C=CO.c1ccccc1 | 374 ± 9 | 94 ± 2 |  |
| OC1CC12C=CCC=C2 | 375 ± 2 | 170 ± 2 |  |
| C1=C[C@H]2CCO[C@@H]2C=C1 | 377 ± 2 | 134 ± 2 |  |
| C=O.Cc1ccccc1 | 387 ± 2 | 82 ± 2 | loss of formaldehyde |
| OCC=C1C=CCC=C1 | 415 ± 2 | 121 ± 2 | [1,5] hydrogen shift |
| OCCC1=C=CC=CC1 | 444 ± 2 | 318 ± 2 |  |


Reactions of O=C(O)CC[C@H](O)[C@@H]1CO1

| product | barrier (kJ/mol) | reaction energy (kJ/mol) | kind |
|---|---|---|---|
| OC1(O)CC[C@@H]([C@@H]2CO2)O1 | 178 ± 2 | 21 ± 2 |  |
| O=CCC(O)CCC(=O)O | 273 ± 9 | -92 ± 2 |  |
| O=C(O)CC/C(O)=C\CO | 283 ± 2 | -58 ± 2 |  |
| O.O=C(O)C/C=C/C1CO1 | 318 ± 2 | 67 ± 2 | loss of water |
| OC(O)=CC[C@H](O)[C@@H]1CO1 | 339 ± 2 | 101 ± 2 | [1,3] hydrogen shift |
| CC[C@H](O)[C@@H]1CO1.O=C=O | 341 ± 2 | -17 ± 2 | loss of carbon dioxide |
| O.O=C=CC[C@H](O)[C@@H]1CO1 | 344 ± 2 | 163 ± 2 | loss of water |


Reactions of C#[N+][O-].C=C=CCF

| product | barrier (kJ/mol) | reaction energy (kJ/mol) | kind |
|---|---|---|---|
| FC/C=C1/C=NOC1 | 58 ± 2 | -246 ± 2 | [3+2] cycloaddition |
| C=C1C=NOC1CF | 85 ± 2 | -252 ± 2 | [3+2] cycloaddition |


Reactions of C=C=CN(C)C.P

| product | barrier (kJ/mol) | reaction energy (kJ/mol) | kind |
|---|---|---|---|
| C=CC(P)N(C)C | 121 ± 9 | -128 ± 2 | addition |
| C=C(P)CN(C)C | 221 ± 2 | -148 ± 2 | addition |